[R]C=[N+]=[N-] with hydrogen cyanide ([3+2] cycloaddition): calculated barriers against R (gas phase, no zero-point energy; relative to separate molecules; lowest routes found; ±0.5 kcal/mol)

R = isopropenyl: C#N.C=C(C)C=[N+]=[N-] → C=C(C)C1N=CN=N1

| R | barrier (kcal/mol) | reaction energy (kcal/mol) |
|---|---|---|
| methoxy | 12 | -33 |
| aminomethyl | 17 | -30 |
| bromo | 19 | -28 |
| isopropenyl | 21 | -22 |
| H | 22 | -26 |